[4+2] cycloaddition, calculated barrier and reaction energy (gas phase, no zero-point energy; relative to separate molecules; machine-learned potential)

barrier, reaction energy in kJ/mol
C=C(O)C#CN.O=CC(=O)CF | NC1=C=C(O)CC(C(=O)CF)O1 | 59 ± 4 | -126 ± 4
C=CC#CCl.CCC1(C)C=N1 | CC[C@@]1(C)[C@@H]2CC=C=C(Cl)N21 | 107 ± 3 | -108 ± 3
N#CO.S=C=C=CCCl | OC1=NC(CCl)C#CS1 | 115 ± 3 | -28 ± 3
C=C=CC#CF.C=CC1=CN1F | C=C1C=C=C(F)CC1C1=CN1F | 66 ± 4 | -203 ± 4
C=C=C/C=C/O.FC=C1NN1 | C=C1C=C[C@@H](O)C2(NN2)[C@H]1F | 70 ± 3 | -324 ± 3
C=C(O)C#CN.O=CC(=O)CF | NC1=C=C(O)COC1C(=O)CF | 85 ± 4 | -83 ± 4
NC(=O)N=S.O=c1cccco1 | NC(=O)N1S[C@@H]2C=C[C@H]1OC2=O | -15 ± 9 | -162 ± 9
C#CC1=CCC1.C/C=C(/N)OC | CO[C@@]1(N)C=C=C2CC[C@H]2[C@H]1C | 160 ± 4 | -83 ± 4
C=C(O)C#CN.O=CC(=O)CF | NC1=C=C(O)CC(C=O)(CF)O1 | 63 ± 4 | -124 ± 4
C=CC#CCl.CCC1(C)C=N1 | CC[C@@]1(C)[C@@H]2C(Cl)=C=CCN21 | 93 ± 3 | -117 ± 3
C=C1[C@@H]2S[C@]12Br.O=NC1=C(F)C1 | F[C@]12CC1=NOC[C@]21[C@@H]2S[C@@]21Br | 64 ± 4 | -266 ± 4
CC1=C(Br)CO1.CNc1ncoc1Br | CNC1=N[C@@H]2O[C@@]1(Br)[C@@]1(C)OC[C@@]21Br | 51 ± 4 | -161 ± 4